[3,3] sigmatropic shift: 10 computed examples (gas phase, no zero-point energy; closed-shell steps only; from a machine-learned potential)

barrier, reaction energy in eV
C#CCN(C=O)CC(F)F | C=C=CO/C=N/CC(F)F | 2.21 ± 0.03 | 0.72 ± 0.03
CC#CCN(C)C=O | C=C=C(C)O/C=N/C | 2.21 ± 0.02 | 0.90 ± 0.02
CS(=O)(=O)CN(C=O)Cc1cccs1 | C=C1SC=CC1O/C=N\CS(C)(=O)=O | 2.62 ± 0.04 | 1.55 ± 0.04
C=N[C@@H]1CC=N[C@H]1N | N/C=N\C1CC=NC1 | 2.73 ± 0.03 | -0.34 ± 0.02
C/N=C(/C)OC(=S)C#N | CC(=O)N(C)N=C=C=S | 2.74 ± 0.09 | 1.13 ± 0.03
C#CCN(C=O)CS | C=C=CO/C=N\CS | 2.76 ± 0.02 | 0.95 ± 0.02
C#CN1CSC(=O)C1F | F/C=C1/OC=C=NCS1 | 2.87 ± 0.03 | 1.45 ± 0.03
COCN(C=O)Cc1cccs1 | C=C1SC=CC1O/C=N/COC | 2.90 ± 0.04 | 1.66 ± 0.04
CN(C=O)Cc1ccccc1 | C=C1C=CC=CC1O/C=N\C | 3.12 ± 0.03 | 2.28 ± 0.03
CN(C=O)Cc1ccncc1 | C=C1C=CN=CC1O/C=N/C | 3.16 ± 0.03 | 2.12 ± 0.03